Calculated start, saddle point and product (electronic energies, gas phase; machine-learned potential, ±3 kJ/mol)

CSC1=CC(C)CN(O)C1 → CSC1=CC(C)CN=C1.O (loss of water)

23
reactant, positions in Å
C 2.63 1.37 -1.98
S 2.81 0.71 -0.31
C 1.14 0.30 0.07
C 0.85 -0.85 0.68
C -0.54 -1.21 1.11
C -0.84 -2.67 0.78
C -1.55 -0.29 0.44
N -1.11 1.09 0.60
O -2.13 1.92 0.01
C 0.08 1.34 -0.21
H 2.07 2.30 -1.99
H 2.15 0.64 -2.63
H 3.63 1.56 -2.34
H 1.64 -1.56 0.87
H -0.62 -1.08 2.19
H -1.85 -2.94 1.08
H -0.15 -3.34 1.29
H -0.75 -2.84 -0.29
H -2.53 -0.38 0.90
H -1.64 -0.55 -0.63
H -2.43 2.44 0.76
H -0.19 1.33 -1.28
H 0.46 2.33 0.03

23
transition state, 252 kJ/mol above the reactant
C 2.39 1.41 -2.02
S 2.79 0.67 -0.42
C 1.17 0.27 0.15
C 0.89 -0.95 0.63
C -0.47 -1.21 1.22
C -0.88 -2.67 1.10
C -1.47 -0.34 0.48
N -1.12 1.08 0.63
O -1.74 1.67 -1.13
C 0.18 1.37 0.27
H 1.77 2.29 -1.90
H 1.90 0.68 -2.66
H 3.34 1.69 -2.47
H 1.62 -1.74 0.60
H -0.46 -0.94 2.28
H -1.86 -2.85 1.52
H -0.16 -3.32 1.61
H -0.90 -2.97 0.05
H -2.49 -0.47 0.85
H -1.44 -0.62 -0.57
H -2.10 2.55 -0.96
H -0.39 1.73 -0.84
H 0.56 2.28 0.73

23
product, -133 kJ/mol relative to the reactant
C 2.65 1.07 -2.03
S 2.93 0.50 -0.34
C 1.28 0.08 0.11
C 0.96 -1.11 0.65
C -0.43 -1.34 1.15
C -0.81 -2.81 1.14
C -1.40 -0.53 0.29
N -1.02 0.88 0.14
O -1.87 3.50 -0.64
C 0.24 1.12 0.05
H 1.91 1.87 -2.06
H 2.33 0.25 -2.67
H 3.60 1.46 -2.39
H 1.71 -1.88 0.76
H -0.49 -0.97 2.18
H -1.82 -2.96 1.52
H -0.13 -3.40 1.75
H -0.77 -3.21 0.12
H -2.40 -0.56 0.71
H -1.45 -0.96 -0.71
H -2.64 3.87 -0.20
H -1.81 2.58 -0.31
H 0.54 2.15 -0.08

Changing bonds at start, saddle and product (Å; atoms numbered as listed): N8–O9 1.44, 1.96, 2.86; C10–H22 1.10, 1.30, 2.55; O9–H22 2.41, 1.38, 0.97